Calculated reaction path (gas phase, no zero-point energy; ±0.8 kcal/mol)

CC1=C(O)OC(C)N[Si]1(N)N → CC(=C=O)[Si](N)(N)NC(C)O

Reactant (Å):
C -1.0 2.3 -1.1
C -0.5 1.1 -0.3
C -0.3 1.2 1.0
O -0.5 2.4 1.7
O 0.2 0.3 1.9
C 0.0 -1.1 1.4
C 0.5 -2.0 2.5
N 0.7 -1.3 0.2
Si 0.3 -0.3 -1.2
N 1.7 -0.1 -2.1
N -0.8 -0.8 -2.4
H -1.7 2.0 -1.8
H -1.6 3.0 -0.4
H -0.3 2.9 -1.6
H -0.5 2.2 2.6
H -1.1 -1.2 1.2
H 0.3 -3.0 2.2
H -0.0 -1.7 3.4
H 1.6 -1.8 2.7
H 1.6 -1.7 0.3
H 2.6 0.2 -1.6
H 1.7 0.2 -3.0
H -1.8 -0.8 -2.2
H -0.6 -1.6 -3.0

Transition state (Å), 43 kcal/mol above it:
C -1.1 2.3 -1.2
C -0.4 1.3 -0.4
C -0.3 1.4 0.9
O -0.8 2.2 1.8
O 0.3 0.4 1.8
C -0.0 -1.0 1.4
C 0.5 -1.8 2.6
N 0.6 -1.3 0.2
Si 0.3 -0.2 -1.2
N 1.9 -0.3 -2.0
N -0.8 -0.8 -2.4
H -1.8 1.9 -1.9
H -1.7 3.0 -0.6
H -0.5 2.9 -1.8
H -0.2 1.1 2.5
H -1.1 -1.0 1.4
H 0.2 -2.9 2.4
H 0.0 -1.5 3.5
H 1.6 -1.8 2.7
H 1.5 -1.7 0.3
H 2.7 0.0 -1.5
H 1.9 0.1 -2.9
H -1.7 -0.6 -2.3
H -0.6 -1.6 -3.0

Product (Å), at 10 kcal/mol:
C -1.3 2.3 -1.7
C -0.6 1.5 -0.6
C -0.7 1.9 0.7
O -0.9 2.3 1.8
O 1.0 0.0 2.6
C 0.2 -0.8 1.7
C 0.2 -2.2 2.3
N 0.9 -0.8 0.5
Si 0.4 -0.0 -1.0
N 1.8 0.2 -1.9
N -0.7 -0.8 -2.1
H -2.0 1.7 -2.2
H -1.7 3.2 -1.3
H -0.5 2.6 -2.4
H 0.3 0.4 3.3
H -0.8 -0.5 1.6
H -0.3 -2.9 1.7
H -0.2 -2.2 3.3
H 1.2 -2.6 2.4
H 1.7 -1.3 0.4
H 2.6 0.6 -1.4
H 1.8 0.4 -2.8
H -1.7 -0.9 -1.9
H -0.4 -1.7 -2.5

Changing bonds at start, saddle and product (Å; atoms numbered as listed): C3-O5 1.35, 1.49, 3.21; O4-H15 0.96, 1.38, 2.73; O5-H15 2.12, 1.16, 0.96